Addition, calculated (gas phase, electronic energies; relative to separate molecules; closed-shell steps only; machine-learned potential, ±0.8 kcal/mol)

(barrier, reaction energy; kcal/mol)
CC=C=C(O)S.CSN1CC1S | CSN1C[C@]1(S)[C@H](C)/C=C(/O)S | 82 | -43
N=C1CC1(N)O.O=C1N=CCN1 | N=C1C[C@]1(O)N[C@H]1CNC(=O)N1 | 37 | -23
CC(F)=S.OCCCO | C[C@](F)(S)[C@H](O)CCO | 64 | -20
FC1=CPC1.N/C=N\C=O | N[C@H](N=C=O)[C@@H]1PC[C@H]1F | 41 | -28
C=C1CCC=N1.NNC(N)C=O | C=C1CCC(O/C=C(/N)NN)N1 | 32 | -10
CC(C)=NO.P/C=C/CCS | CC(C)(NO)SCC/C=C/P | 39 | -5
BrC1C=NC1.C=C1C=C(C)N1 | CC1=C[C@](C)([C@H]2N=C[C@H]2Br)N1 | 33 | -26
NC1NCCS1.[SiH3]/C=C1\CN1 | [SiH3]C[C@]1(N[C@H]2NCCS2)CN1 | 44 | -28
C/N=C(/F)CCl.N/C(F)=C/F | CNC(F)(CCl)N/C(F)=C/F | 45 | -20
O=C1N=C(Cl)N2CC1=N2.SSC1C2=C1C2 | O[C@]1([C@]23C=C2[C@H]3SS)N=C(Cl)N2CC1=N2 | 14 | -40